Calculated reactions (gas phase, electronic energies; closed-shell steps only)

**BrCCCC1CO1**
- Br.C=CCC1CO1: activation energy 240 ± 2 kJ/mol
- O=CCCCCBr: activation energy 252 ± 9 kJ/mol
- OC/C=C/CCBr: activation energy 262 ± 2 kJ/mol
- CC(=O)CCCBr: activation energy 263 ± 9 kJ/mol
- OC/C=C\CCBr: activation energy 269 ± 2 kJ/mol

**[SiH3]C(Br)CCc1cccs1**
- Br[SiH2]CCCc1cccs1: activation energy 218 ± 3 kJ/mol
- Br.[SiH3]/C=C/Cc1cccs1: activation energy 231 ± 3 kJ/mol
- Br.[SiH3]/C=C\Cc1cccs1: activation energy 240 ± 3 kJ/mol
- Br[C@@H]1CC[C@H]2C=C[C@H]([SiH2]1)S2: activation energy 257 ± 3 kJ/mol
- C=C([SiH3])Br.C=C1CC=CS1: activation energy 263 ± 3 kJ/mol
- Br[C@@H]1CC[C@@H]2SC=C[C@H]2[SiH2]1: activation energy 278 ± 3 kJ/mol
- Br.[SiH2]=CCCc1cccs1: activation energy 289 ± 14 kJ/mol
- [SiH3]C(Br)C/C=C1/C=CCS1: activation energy 418 ± 3 kJ/mol

**NC(=O)CCC(O)Br**
- Br.NC(=O)CCC=O: activation energy 150 ± 2 kJ/mol
- Br.NC(=O)C/C=C\O: activation energy 197 ± 2 kJ/mol
- N.O=C1CCC(Br)O1: activation energy 197 ± 2 kJ/mol
- N=C(O)CCC(O)Br: activation energy 213 ± 2 kJ/mol
- N/C(O)=C\CC(O)Br: activation energy 285 ± 2 kJ/mol
- NC(=O)CC(O)CBr: activation energy 316 ± 3 kJ/mol